Calculated reactions, lowest barriers found (gas phase, electronic energies; reactants and products apart; closed-shell steps only; from a machine-learned potential, ±3 kJ/mol)

COP.O/C=C/CCO
  COPC(CO)CCO   barrier 139 kJ/mol; reaction energy -97 kJ/mol

---

COC1=C(C)OC(C)C1
  CC/C=C(/OC)C(C)=O   barrier 275 kJ/mol; reaction energy -14 kJ/mol
  C=CCC(OC)C(C)=O   barrier 294 kJ/mol; reaction energy 7 kJ/mol
  C=C=C(CC(C)O)OC   barrier 358 kJ/mol; reaction energy 93 kJ/mol
  C=O.CC1=CCC(C)O1   barrier 466 kJ/mol; reaction energy 32 kJ/mol

---

C=C(NCCl)C1=CC1C
  C=NC(=C)C1=CC1C.Cl   barrier 125 kJ/mol; reaction energy 87 kJ/mol
  CC1=CC/1=C(/C)NCCl   barrier 267 kJ/mol; reaction energy 23 kJ/mol
  C/C(=N/CCl)C1=CC1C   barrier 272 kJ/mol; reaction energy 2 kJ/mol
  C=CC(=C)C(=C)NCCl   barrier 310 kJ/mol; reaction energy -121 kJ/mol
  CCC(NCCl)=C1C=C1   barrier 376 kJ/mol; reaction energy 51 kJ/mol

---

FC1=C2CC2PSC1
  C=C(F)[C@H]1C[C@@H]1P=S   barrier 136 kJ/mol; reaction energy -48 kJ/mol
  C=C1C=PSCC1F   barrier 180 kJ/mol; reaction energy -125 kJ/mol